Computed reactions, easiest found (gas phase, electronic energies; products apart; from a machine-learned potential, ±0.6 kcal/mol)

C/N=C(/C)C(C)(O)O

| product | reaction energy (kcal/mol) | barrier (kcal/mol) |
|---|---|---|
| C/N=C(/C)C(C)=O.O | 6.8 | 44.7 |
| C=C(NC)C(C)(O)O | -3.1 | 63.7 |
| C=C(O)/C(C)=N\C.O | 16.6 | 68.1 |
| C.C=NC(C)=C(O)O | 10.3 | 80.5 |
| C.C/N=C(/C)C(=O)O | -3.9 | 80.6 |
| C/C=N/C.CC(=O)O | -6.0 | 82.2 |

* * *

C/C=C/C(F)(CC)CO

| product | reaction energy (kcal/mol) | barrier (kcal/mol) |
|---|---|---|
| C=O.CC/C=C(\F)CC | 21.6 | 50.6 |
| C/C=C(/C=C/C)CO.F | 14.2 | 63.1 |
| C=C.CC/C=C(\F)CO | 30.7 | 65.6 |
| CC[C@@]1(F)CO[C@@H](C)C1 | -10.9 | 69.3 |
| CC[C@@H]1OC[C@@]1(F)CC | 8.4 | 72.9 |